Computed activation energies (gas phase, electronic energies; ±0.03 eV)

Reactant: NC1(Cl)CN=C(Br)C1=C=O
Product: NC1=C(C(=O)Cl)C(Br)=NC1
Barrier: 0.74 eV

Reactant: NC1(Cl)CN=C(Br)C1=C=O
Product: NC1(Cl)C=NC(Br)=C1C=O
Barrier: 3.24 eV